Easiest reactions found, calculated (gas phase, electronic energies; reactants and products apart; closed-shell steps only)

{
  "reactant": "C#CCCC=N.c1cc[nH]c1",
  "reactions_kj_mol": [
    {
      "product": "C=C(CCC=N)n1cccc1",
      "barrier": 248,
      "reaction_energy": -148,
      "error": 3,
      "type": "addition"
    },
    {
      "product": "C#CCCn1cccc1.[CH]N",
      "barrier": 482,
      "reaction_energy": 187,
      "error": 4
    }
  ]
}

{
  "reactant": "CCCN1COPN1",
  "reactions_kj_mol": [
    {
      "product": "CCC[NH+]1CO[P-]N1",
      "barrier": 225,
      "reaction_energy": 188,
      "error": 3,
      "type": "hydrogen shift"
    },
    {
      "product": "CCCNCOP=N",
      "barrier": 241,
      "reaction_energy": -89,
      "error": 9
    },
    {
      "product": "CCCN(CO)N=P",
      "barrier": 296,
      "reaction_energy": 89,
      "error": 2
    },
    {
      "product": "CC/C=N\\COPN",
      "barrier": 327,
      "reaction_energy": -57,
      "error": 2
    },
    {
      "product": "CCCNC=O.N=P",
      "barrier": 339,
      "reaction_energy": 25,
      "error": 2
    },
    {
      "product": "CC/C=N/COPN",
      "barrier": 374,
      "reaction_energy": -76,
      "error": 2
    }
  ]
}